Lowest calculated barriers found (electronic energies, gas phase; reactants and products apart; closed-shell steps only; machine-learned potential)

CSCC(C)(C#CN)C(C)=O
  CSCC1(C)C(=O)C/C1=C/N   Ea = 288 ± 9 kJ/mol, energy change -56 ± 3 kJ/mol
  C=C=O.CSCC(C)=C=CN   Ea = 293 ± 3 kJ/mol, energy change 98 ± 3 kJ/mol
  CSCC(C)(C=C=N)C(C)=O   Ea = 306 ± 3 kJ/mol, energy change -49 ± 3 kJ/mol
  C=C(C#CN)CSC.CC=O   Ea = 363 ± 4 kJ/mol, energy change 115 ± 3 kJ/mol
  C=C=O.CSCC(C)C#CN   Ea = 389 ± 3 kJ/mol, energy change 119 ± 3 kJ/mol
  CC(=O)C(C)(C#CN)CCS   Ea = 444 ± 3 kJ/mol, energy change -2 ± 3 kJ/mol

O=C1C=CC1(O)CO
  O=C=C/C=C(/O)CO   Ea = 106 ± 1 kJ/mol, energy change -11 ± 1 kJ/mol
  O=C=C/C=C(\O)CO   Ea = 159 ± 1 kJ/mol, energy change -25 ± 2 kJ/mol
  C=O.O=C1CC=C1O   Ea = 229 ± 1 kJ/mol, energy change 74 ± 1 kJ/mol
  O=C1C[C@@H]2OC[C@]12O   Ea = 260 ± 1 kJ/mol, energy change 47 ± 1 kJ/mol
  C=CC1(O)COC1=O   Ea = 304 ± 2 kJ/mol, energy change -48 ± 1 kJ/mol
  O=C1C[C@@H]2O[C@]12CO   Ea = 322 ± 1 kJ/mol, energy change 64 ± 1 kJ/mol
  O=C/C=C\C(=O)CO   Ea = 322 ± 1 kJ/mol, energy change -47 ± 1 kJ/mol

C=C(F)[C@@H](C[C@H](C)CC)ON
  CCC(C)C/C=C(/C)F.N=O   Ea = 200 ± 3 kJ/mol, energy change 90 ± 3 kJ/mol

C=CC(=O)/C(=N\O)C(O)OC
  C=CC(=O)/C(C=O)=N\O.CO   Ea = 230 ± 3 kJ/mol, energy change 67 ± 3 kJ/mol
  O=C1CCCOC(O)/C1=N/O   Ea = 357 ± 3 kJ/mol, energy change -80 ± 3 kJ/mol

CC1CCC=C=NC1
  C=C(C)CCCC#N   Ea = 155 ± 3 kJ/mol, energy change -127 ± 2 kJ/mol
  C[C@@H]1CC[C@H](C#N)C1   Ea = 179 ± 9 kJ/mol, energy change -184 ± 2 kJ/mol
  C[C@@H]1CC[C@H]2N=C2C1   Ea = 201 ± 9 kJ/mol, energy change -5 ± 3 kJ/mol
  C=N/C=C/C/C=C\C   Ea = 322 ± 3 kJ/mol, energy change -7 ± 2 kJ/mol
  C=C/C=N/CC(=C)C   Ea = 324 ± 9 kJ/mol, energy change -27 ± 2 kJ/mol
  C=CCC/C=C/N=C   Ea = 341 ± 2 kJ/mol, energy change -3 ± 2 kJ/mol
  C[C@@]12CC[C@H]3[C@@H]1N3C2   Ea = 377 ± 9 kJ/mol, energy change 0 ± 2 kJ/mol

BCN(N)C=C
  [BH2-]=CN([NH3+])C=C   Ea = 183 ± 2 kJ/mol, energy change 136 ± 2 kJ/mol

C[BH-](Cl)C(N)=[NH2+].NC1=CC1O
  C[B-](Cl)(C(N)N)C1C(=[NH2+])C1O   Ea = 67 ± 3 kJ/mol, energy change -52 ± 3 kJ/mol

C=N[C@@](C)(O)[C@]1(C)CO1
  C=N.CC(=O)C1(C)CO1   Ea = 188 ± 3 kJ/mol, energy change 59 ± 3 kJ/mol
  C=NC(C)(O)C(=C)CO   Ea = 260 ± 3 kJ/mol, energy change -24 ± 3 kJ/mol
  C=N[C@@](C)(O)[C@@H](C)C=O   Ea = 279 ± 9 kJ/mol, energy change -79 ± 3 kJ/mol
  C=NC(=C)C1(C)CO1.O   Ea = 322 ± 3 kJ/mol, energy change 82 ± 3 kJ/mol
  C.C=NC(=O)C1(C)CO1   Ea = 367 ± 3 kJ/mol, energy change 39 ± 3 kJ/mol

C=CCC(C)(N)C(C)(C)CC
  C=CC[C-](C)[NH3+].CC=C(C)C   Ea = 356 ± 3 kJ/mol, energy change 330 ± 3 kJ/mol
  C=CC.CCC(C)(C)C(C)=N   Ea = 396 ± 3 kJ/mol, energy change 51 ± 3 kJ/mol

C=CNCF.N[C@@H]1[SiH2][C@H]1Cl
  N[C@H]1[C@H](Cl)[Si@H]1CCNCF   Ea = 156 ± 3 kJ/mol, energy change -120 ± 3 kJ/mol
  C[C@H](NCF)N[C@@H]1[SiH2][C@H]1Cl   Ea = 213 ± 3 kJ/mol, energy change -75 ± 3 kJ/mol

C=C1CC(N)=CC=N1
  C=C1C=C(N)C=CN1   Ea = 230 ± 2 kJ/mol, energy change -25 ± 2 kJ/mol
  Cc1cc(N)ccn1   Ea = 265 ± 2 kJ/mol, energy change -123 ± 2 kJ/mol
  C=C1CC(=N)CC=N1   Ea = 291 ± 2 kJ/mol, energy change 17 ± 2 kJ/mol
  CC1=NC=CC(=N)C1   Ea = 333 ± 3 kJ/mol, energy change -11 ± 2 kJ/mol
  C=C1CC(=N)C=CN1   Ea = 349 ± 2 kJ/mol, energy change -5 ± 2 kJ/mol

C/N=C(\C)C1(S)CC1
  C/[NH+]=C(\C)C1([S-])CC1   Ea = 46 ± 2 kJ/mol, energy change 38 ± 2 kJ/mol
  CC1=C(S)CCN1C   Ea = 208 ± 2 kJ/mol, energy change -76 ± 2 kJ/mol
  CCC(=S)/C(C)=N/C   Ea = 242 ± 2 kJ/mol, energy change -47 ± 2 kJ/mol